Loss of ethane: 6 computed examples (electronic energies, gas phase; products apart; closed-shell steps only; from a machine-learned potential, ±0.6 kcal/mol)

(barrier, reaction energy; kcal/mol)
CCC/C=C(\S)OCC | C=CC(=S)OCC.CC | 59.8 | +6.1
B/C(CCC)=C(\C)O | BC(=C)C(C)=O.CC | 60.4 | +19.5
CCOCC(N[SiH2]S)OC | CC.CO[C@H]1CO[Si@@H](S)N1 | 65.4 | -36.1
CCC/C(CC)=C(\O)CC | C=C(CC)C(=O)CC.CC | 66.1 | +9.0
C=C(S)C(S)(Br)CC | C=C(S)C(=S)Br.CC | 79.8 | +17.2
CCC(=N)/C(C)=C\N | C/C(C#N)=C/N.CC | 101.4 | +7.1